[1,3] hydrogen shift: 10 computed examples (gas phase, electronic energies; closed-shell steps only; from a machine-learned potential)

(barrier, reaction energy; kcal/mol)
C=C(CCC)SC(=N)O>>C=C(CCC)SC(N)=O  34.1 ± 0.6  -14.0 ± 0.6
CC1CCC=C=C1S>>CC1CCC=CC1=S  24.0 ± 0.6  -46.1 ± 0.6
CCSC(C)N=C1CNNC1>>CCSC(C)NC1=CNNC1  74.5 ± 0.8  3.7 ± 0.8
C/C(OC=O)=C(/O)C(=O)CF>>C/C(OC=O)=C(O)\C(O)=C/F  67.2 ± 0.8  10.6 ± 0.8
CC(OS(C)(=O)=O)c1ccc(Cl)cc1>>C=S(=O)(O)OC(C)c1ccc(Cl)cc1  68.9 ± 1.0  48.3 ± 1.0
CCCCOS(C)(=O)=O>>C=S(=O)(O)OCCCC  69.0 ± 0.6  49.1 ± 0.6
CCC1C(C)=C1C>>CCC1=C(C)C1C  82.9 ± 0.4  0.0 ± 0.3
CC1=C(CC=O)CO1>>CC1=C(/C=C/O)CO1  66.2 ± 0.3  3.8 ± 0.3
CN(C)/N=C/C(C)(C)C>>C[NH+](C)/N=[C-]/C(C)(C)C  51.5 ± 0.6  44.4 ± 0.6
CC(OS(C)(=O)=O)c1ccco1>>C=S(=O)(O)OC(C)c1ccco1  69.9 ± 0.8  48.0 ± 0.9